Calculated reaction energies (gas phase, no zero-point energy; relative to separate molecules; products apart, ions in contact; ±0.02 eV)

# CC(=O)C(C)BO

| product | reaction energy (eV) | kind |
|---|---|---|
| C/C=C(/C)OBO | -0.68 | [1,3] shift of a group |
| C[C@H]1B(O)O[C@H]1C | -0.89 |  |
| C=C(O)C(C)BO | +0.55 | [1,3] hydrogen shift |
| B=O.C.CC=C=O | +1.79 |  |

# FC1=C(Br)CC1.N#COC(=N)Cl

| product | reaction energy (eV) | kind |
|---|---|---|
| N=C(Cl)OC(=N)C1(F)CC=C1Br | -1.30 | addition |
| N=C(Cl)OC(=N)C1(Br)CC=C1F | -1.25 | addition |
| N#CO[C@](N)(Cl)[C@]1(F)CC=C1Br | -1.00 | addition |
| N#CO[C@](N)(Cl)[C@@]1(Br)CC=C1F | -0.95 | addition |

# NC1=CCOCC1

| product | reaction energy (eV) | kind |
|---|---|---|
| C=CC(=C)N.C=O | +1.25 | retro-[4+2] cycloaddition |
| C=C/C(N)=C\CO | +0.46 |  |
| N=C1C=COCC1.[H][H] | +1.08 | loss of hydrogen |
| C/C=C(/N)CC=O | +0.02 |  |

# NC(Cl)(Cl)Cl.O=C=NC1=C2CN2O1

| product | reaction energy (eV) | kind |
|---|---|---|
| O=C(/N=C1/ON2CC12)NC(Cl)(Cl)Cl | -2.80 | addition |

# CC(C)(C)[OH+]CCF

| product | reaction energy (eV) | kind |
|---|---|---|
| CC(F)[OH+]C(C)(C)C | -0.23 |  |
| C.CC(C)=[O+]CCF | +0.34 | loss of methane |

# CC1N=C1[BH2-]N1C=[NH+]NC1

| product | reaction energy (eV) | kind |
|---|---|---|
| CC1=NC12[BH2-][N+]21CNNC1 | +1.20 |  |
| CC1N=C1[BH2-][NH+]1C=[NH+][N-]C1 | +1.32 | hydrogen shift |
| C[C@H]1N[C@@]12[BH2-]N1C=[NH+]N[C@@H]12 | +0.31 |  |

# CC/C(C=S)=C/F

| product | reaction energy (eV) | kind |
|---|---|---|
| CCC1=CSC1F | +0.24 | ring closure (ring of 4) |
| C=C.FC=C=CS | +2.12 | loss of ethylene |

# C/N=N\C(F)=S.NCC(O)CCl

| product | reaction energy (eV) | kind |
|---|---|---|
| CN(/N=C(/F)S)OC(CN)CCl | +0.28 | addition |